Calculated reactions and barriers (electronic energies, gas phase; reactants and products apart; closed-shell steps only; machine-learned potential)

reactant: N[O:1][C:2]1(NO)CC[NH:3]1
product: N[OH:1].ON[C:2]1=[N:3]CC1
bonds: broken O1–C2, N3–H4; formed O1–H4
barrier: 52.6 ± 0.6 kcal/mol
reaction energy: +17.2 ± 0.6 kcal/mol

reactant: NO[C:1]1([NH:2]O)CC[NH:3]1
product: NO/[C:1](CC[NH2:3])=[N:2]\O
bonds: broken C1–N3, N2–H4; formed N3–H4
barrier: 56.4 ± 0.6 kcal/mol
reaction energy: -13.0 ± 0.6 kcal/mol

reactant: NO[C:1]1([NH:2]O)CC[NH:3]1
product: NO[C:1]1=[N:3]CC1.O[NH2:2]
bonds: broken C1–N2, N3–H4; formed N2–H4
barrier: 65.3 ± 0.6 kcal/mol
reaction energy: +17.3 ± 0.6 kcal/mol

reactant: NO[C:1]1(NO)[CH2:2][CH2:3][NH:4]1
product: NO[C:1](NO)=[CH2:2].[CH2:3]=[NH:4]
bonds: broken C1–N4, C2–C3
barrier: 66.6 ± 2.1 kcal/mol
reaction energy: +23.9 ± 0.6 kcal/mol

reactant: O=C1C(Cl)(Br)P(CF)C(=[S:2])[NH:1]1
product: O=C1C(Cl)(Br)P(CF)C([SH:2])=[N:1]1
bonds: broken N1–H3; formed S2–H3
barrier: 45.4 ± 0.8 kcal/mol
reaction energy: +15.9 ± 0.8 kcal/mol

reactant: FCP1C(=S)[NH:2]C(=[O:1])C1(Cl)Br
product: FCP1C(=S)[N:2]=C([OH:1])C1(Cl)Br
bonds: broken N2–H3; formed O1–H3
barrier: 53.2 ± 0.8 kcal/mol
reaction energy: +16.8 ± 0.8 kcal/mol

reactant: O=C1NC(=S)[P:1]([CH2:2][F:3])C1(Cl)Br
product: O=C1NC(=S)[P:1](=[CH2:2])([F:3])C1(Cl)Br
bonds: broken C2–F3; formed P1–F3
barrier: 60.2 ± 0.8 kcal/mol
reaction energy: +4.5 ± 0.8 kcal/mol

reactant: N[C@H:1]1C(=O)CC[C@:2]1(N)[F:3]
product: N[C:1]1=[C:2](N)CCC1=O.[FH:3]
bonds: broken C1–H4, C2–F3; formed F3–H4
barrier: 38.4 ± 0.6 kcal/mol
reaction energy: +4.7 ± 0.6 kcal/mol

reactant: N[C@@H]1C(=O)CC[C@@:1]1([NH2:2])[F:3]
product: NC1C(=O)CC[C:1]1=[NH:2].[FH:3]
bonds: broken C1–F3, N2–H4; formed F3–H4
barrier: 44.4 ± 0.6 kcal/mol
reaction energy: +19.0 ± 0.6 kcal/mol

reactant: N[C@H:1]1C(=[O:2])CC[C@@:3]1(F)[NH2:4]
product: N/[CH:1]=C(/CC[C:3](F)=[NH:4])[OH:2]
bonds: broken C1–C3, N4–H5; formed O2–H5
barrier: 52.5 ± 0.6 kcal/mol
reaction energy: +19.1 ± 0.6 kcal/mol

reactant: N[C@@H]1[C@](F)([NH2:3])CC[C:1]1=[O:2]
product: N[C@@H]1[C@@]2(F)CC[C@:1]1([OH:2])[NH:3]2
bonds: broken N3–H4; formed C1–N3, O2–H4
barrier: 82.1 ± 0.7 kcal/mol
reaction energy: +30.1 ± 0.6 kcal/mol

reactant: N[C@H]1C(=[O:1])[CH2:2]C[C@]1(N)F
product: N[C@H]1C([OH:1])=[CH:2]C[C@]1(N)F
bonds: broken C2–H3; formed O1–H3
barrier: 86.0 ± 0.7 kcal/mol
reaction energy: +11.5 ± 0.6 kcal/mol

reactant: N[C@@H]1C(=O)C[CH2:1][C@:2]1(F)[NH2:3]
product: NC(C(=O)C[CH3:1])[C:2](F)=[NH:3]
bonds: broken C1–C2, N3–H4; formed C1–H4
barrier: 106.4 ± 0.7 kcal/mol
reaction energy: +15.9 ± 0.6 kcal/mol

reactant: C/[CH:1]=N/[CH:2]1CS1.S/C=C1/O[C:4]1=[O:3]
product: C[C@@H:1](/N=[C:2]1/CS1)[C@:4]1([OH:3])O/C1=C/S
bonds: broken C2–H5; formed C1–C4, H5–O3
barrier: 48.3 ± 0.8 kcal/mol
reaction energy: -12.6 ± 0.8 kcal/mol

reactant: CC(P)C(=O)C(=[O:1])[O:2][CH2:3][OH:4]
product: CC(P)C(=O)C([OH:1])=[O:2].[CH2:3]=[O:4]
bonds: broken O2–C3, O4–H5; formed O1–H5
barrier: 24.8 ± 0.7 kcal/mol
reaction energy: +17.4 ± 0.7 kcal/mol

reactant: CC(C(=O)[C:2](OCO)=[O:3])[PH2:1]
product: C[C@H]1C(=O)[C@:2](OCO)([OH:3])[PH:1]1
bonds: broken P1–H4; formed P1–C2, O3–H4
barrier: 57.4 ± 0.7 kcal/mol
reaction energy: +15.9 ± 0.7 kcal/mol

reactant: CC(C(=O)[C:2](=O)[O:3]CO)[PH2:1]
product: CC1C(=O)[C:2](=O)[PH:1]1.OC[OH:3]
bonds: broken P1–H4, C2–O3; formed P1–C2, O3–H4
barrier: 63.8 ± 0.7 kcal/mol
reaction energy: +28.0 ± 0.7 kcal/mol

reactant: C[CH:1]([PH2:2])[C:3](=O)[C:4](=O)OCO
product: C[CH:1]=[PH:2].O=[CH:4]OCO.[O+]#[C-:3]
bonds: broken C1–C3, P2–H5, C3–C4; formed C4–H5
barrier: 67.5 ± 0.7 kcal/mol
reaction energy: +25.9 ± 0.7 kcal/mol

reactant: C[C@@]1(O)[C@H:2]([CH3:1])[B:3]1N
product: CC(O)([CH:2]=[CH2:1])[BH:3]N
bonds: broken C1–H4, C2–B3; formed B3–H4
barrier: 32.1 ± 0.5 kcal/mol
reaction energy: -15.7 ± 0.5 kcal/mol

reactant: C[C@@H:1]1[B:2](N)[C@@:3]1(O)[CH3:4]
product: C/[CH:1]=[C:3](/O)[B:2](N)[CH3:4]
bonds: broken C1–B2, C3–C4; formed B2–C4
barrier: 44.6 ± 0.5 kcal/mol
reaction energy: -30.3 ± 0.5 kcal/mol

reactant: C[C@@]1(O)[C@H:1](C)[B:2]1[NH2:3]
product: CC(O)([CH2:1]C)[B:2]=[NH:3]
bonds: broken C1–B2, N3–H4; formed C1–H4
barrier: 62.0 ± 0.5 kcal/mol
reaction energy: -12.1 ± 0.5 kcal/mol

reactant: C[C@@H]1[B:1]([NH2:2])[C@:3]1(C)O
product: C[C@H]([B:1]=[NH:2])[C@@H:3](C)O
bonds: broken B1–C3, N2–H4; formed C3–H4
barrier: 62.2 ± 0.5 kcal/mol
reaction energy: -16.2 ± 0.5 kcal/mol

reactant: CN(CN)C[NH:1]C(CN)[SH:2]
product: CN(CN)C[NH2+:1]C(CN)[S-:2]
bonds: broken S2–H3; formed N1–H3
barrier: 32.1 ± 0.7 kcal/mol
reaction energy: +11.7 ± 0.7 kcal/mol

reactant: C[N:1](CNC(S)CN)[CH2:2][NH2:3]
product: C[NH:1]CNC(S)CN.[CH2:2]=[NH:3]
bonds: broken N1–C2, N3–H4; formed N1–H4
barrier: 58.8 ± 0.7 kcal/mol
reaction energy: +21.0 ± 0.7 kcal/mol

reactant: NCC(S)NC[N:2]([CH3:1])[CH2:3]N
product: NCC(S)NC[N:2]=[CH2:1].N[CH3:3]
bonds: broken C1–H4, N2–C3; formed C3–H4
barrier: 81.1 ± 0.7 kcal/mol
reaction energy: +20.3 ± 0.7 kcal/mol

reactant: COC(C[N:1]=[O:2])N[PH2:3]
product: COC1C[N:1]([OH:2])[PH:3]N1
bonds: broken P3–H4; formed N1–P3, O2–H4
barrier: 40.4 ± 0.6 kcal/mol
reaction energy: -26.3 ± 0.6 kcal/mol

reactant: CO[CH:1](C[N:2]=[O:3])N[PH2:4]
product: CO[C-:1]1C[NH:2][O:3][PH2:4]=[NH+]1
bonds: broken C1–H5; formed N2–H5, O3–P4
barrier: 45.8 ± 0.6 kcal/mol
reaction energy: +24.1 ± 0.6 kcal/mol

reactant: C[O:1][CH:2](CN=O)[NH:3][PH2:4]
product: C[O:1][PH2:4].O=NC[CH:2]=[NH:3]
bonds: broken O1–C2, N3–P4; formed O1–P4
barrier: 56.1 ± 0.6 kcal/mol
reaction energy: +14.9 ± 0.6 kcal/mol

reactant: C[O:1][CH:2](CN=O)[NH:3]P
product: C[OH:1].O=NC/[CH:2]=[N:3]/P
bonds: broken O1–C2, N3–H4; formed O1–H4
barrier: 57.2 ± 0.6 kcal/mol
reaction energy: +20.2 ± 0.6 kcal/mol

reactant: COC(NP)[CH2:1]N=[O:2]
product: COC(NP)/[CH:1]=N/[OH:2]
bonds: broken C1–H3; formed O2–H3
barrier: 63.5 ± 0.6 kcal/mol
reaction energy: -13.9 ± 0.6 kcal/mol

reactant: C[O:1][CH:2](CN=O)[NH:3][PH2:4]
product: C[OH+:1][CH-:2]CN=O.[NH:3]=[PH:4]
bonds: broken C2–N3, P4–H5; formed O1–H5
barrier: 108.6 ± 0.6 kcal/mol
reaction energy: +103.4 ± 0.6 kcal/mol